Calculated barriers for different R in [R]CS with N,N-dimethylvinylamine (addition) (gas phase, electronic energies; relative to separate molecules; closed-shell steps only; lowest routes found)

R = dimethylphosphino: C=CN(C)C.CP(C)CS → CN(C)CCSCP(C)C

barrier, kcal/mol
C=CN(C)C.CP(C)CS → CN(C)CCSCP(C)C: 52 ± 1
C=CN(C)C.CS → CSCCN(C)C: 60 ± 2
C=CN(C)C.FC(F)CS → CN(C)CCSCC(F)F: 61 ± 1
C=CN(C)C.FC(F)(F)CS → CN(C)CCSCC(F)(F)F: 63 ± 1
C=CN(C)C.CC(=O)OCS → CC(=O)OCSCCN(C)C: 63 ± 1
C=CN(C)C.SCCCl → CN(C)CCSCCCl: 65 ± 1
C=CN(C)C.FCS → CN(C)CCSCF: 65 ± 1
C=CN(C)C.NCS → CN(C)CCSCN: 66 ± 1